Loss of hydrogen fluoride: 6 computed examples (electronic energies, gas phase; products apart; closed-shell steps only)

(reaction energy; kcal/mol)
[BH3-][OH+]CCF → F.[BH3-]/[O+]=C/C: -0.1 ± 0.4
C=NC(=C)C(C)C(=N)F → C=NC(=C)C(C)=C=N.F: 25.4 ± 0.6
CC(F)C#CCCO → CC=C=C=CCO.F: 21.0 ± 0.6
CC(F)(C=O)C=O → CC(=C=O)C=O.F: 1.4 ± 0.5
C=C(N)C(O)C(=C)F → C#CC(O)C(=C)N.F: 29.0 ± 0.6
O=C(NCF)Nc1ccc(F)cc1 → C=NC(=O)Nc1ccc(F)cc1.F: 16.9 ± 0.9